Addition: 15 computed examples (electronic energies, gas phase; relative to separate molecules; closed-shell steps only; machine-learned potential, ±0.7 kcal/mol)

(barrier, reaction energy; kcal/mol)
CN=C=O.CNC → C/N=C(/O)N(C)C: 31.9, -5.8
C=CC(=O)O.C=CCC1=NC1 → C=C/C=C1/CN1C(O)(O)C=C: 34.7, +1.5
CN(C)CN=C=O.O=CO → CN(C)CNC(=O)OC=O: 12.5, -11.0
C=P.O=C=NCB(O)O → O=C=NCB(O)OCP: 49.8, -11.2
C=P.O=C=NCOC(F)(F)F → C=PN(C=O)COC(F)(F)F: 40.1, -25.4
NO.O=C=NCc1cccs1 → O=C=NCC1(NO)CC=CS1: 61.6, -4.7
CCO.N#CCN=C=O → CCOC(=N)CN=C=O: 49.8, -17.2
C=CCN=C=O.[SiH4] → C=CCN([SiH3])C=O: 31.8, -32.5
CCO.O=C=NCOC(F)(F)F → CCO/C(O)=N\COC(F)(F)F: 40.0, -8.0
B.C#CCN=C=O → BO/C=N/CC#C: 3.5, -39.6
CC(=O)NCN=C=O.P → CC(NCN=C=O)OP: 70.5, +2.9
CC(=O)CCN=C=O.NO → CC(=O)CC/N=C(/O)ON: 42.5, +1.8
C=CO.O=C=NCC1CO1 → C[C@@H](O)C(=O)/N=C/[C@H]1CO1: 47.4, -13.5
N.O=C=NCC1CCC1 → NC(=O)NCC1CCC1: 30.5, -21.5
N#CC1=CCC1.N#COC1CO1 → N#C[C@@]1(C(=N)O[C@H]2CO2)C=CC1: 40.8, -24.1